Loss of ethane: 6 computed examples (gas phase, electronic energies; closed-shell steps only; ±0.6 kcal/mol)

(barrier; kcal/mol)
CCC1(F)CCC[SiH2]N1 → CC.FC1=N[SiH2]CCC1: 101.7
CCC(=N)C1(CCl)CC1 → CC.N#CC1(CCl)CC1: 102.1
CCSSC(O)(CC)NC → CC.CCSSC(=O)NC: 79.8
CC/C(S)=C(\C)CC(C)C → CC.CC(=C=S)CC(C)C: 76.2
CCC(C)[NH3+] → CC.CC=[NH2+]: 76.0
CCC(O)(F)COC → CC.COCC(=O)F: 89.6